Calculated reactions, lowest barriers found (electronic energies, gas phase; reactants and products apart; closed-shell steps only; from a machine-learned potential)

reaction, reaction energy, barrier (kJ/mol)
C=C(N)SC=O.N=C(O)O>>C=C(N)SC(O)NC(=O)O  -105 ± 3  88 ± 3
C=C(N)SC=O.N=C(O)O>>N=C(O)OCC(N)SC=O  -45 ± 3  269 ± 3
CC(C)CC(Br)CC(=O)O>>Br.CC(C)C/C=C/C(=O)O  81 ± 3  225 ± 3
CC(C)CC(Br)CC(=O)O>>Br.CC(C)/C=C/CC(=O)O  91 ± 3  227 ± 3
CC(C)CC(Br)CC(=O)O>>CC(C)CC(Br)C=C(O)O  106 ± 3  319 ± 3
CC(C)CC(Br)CC(=O)O>>C=C(O)O.CC(C)/C=C/Br  219 ± 3  321 ± 3
CC(C)CC(Br)CC(=O)O>>CC(C)CC(C)Br.O=C=O  -24 ± 3  329 ± 3
CC(C)CC(Br)CC(=O)O>>CC(C)CC(Br)C=C=O.O  159 ± 3  342 ± 3
CC(C)CC(Br)CC(=O)O>>C[C@H](CC(=O)O)C[C@H](C)Br  -2 ± 3  447 ± 3
CC(C)CC(Br)CC(=O)O>>CC(C)CC(Br)CO.[C-]#[O+]  106 ± 3  469 ± 3
N=N[C@]1([SiH3])O[C@@H]1C(=O)Cl>>N=N[C][SiH3].O=CC(=O)Cl  54 ± 3  121 ± 3
N=N[C@]1([SiH3])O[C@@H]1C(=O)Cl>>N#N.O=C(Cl)C1[C]O1.[SiH4]  48 ± 3  204 ± 3
N=N[C@]1([SiH3])O[C@@H]1C(=O)Cl>>Cl.O=C1N=N[C@]2([SiH3])O[C@H]12  45 ± 3  231 ± 3
N=N[C@]1([SiH3])O[C@@H]1C(=O)Cl>>Cl.N=NC1([SiH3])OC1=C=O  203 ± 3  251 ± 3
N=N[C@]1([SiH3])O[C@@H]1C(=O)Cl>>N=NC1([SiH3])O/C1=C(/O)Cl  121 ± 3  331 ± 3
C/N=C(/C)CC1=CC1S>>C/N=C(/C)C/C=C/C=S  -142 ± 3  175 ± 3
C/N=C(/C)CC1=CC1S>>C/N=C(/C)C=C1C=C1.S  91 ± 3  220 ± 3
C/N=C(/C)CC1=CC1S>>C/N=C(/C)C/C=C\C=S  -135 ± 3  240 ± 3
C/N=C(/C)CC1=CC1S>>C=C(CC1=CC1S)NC  9 ± 3  273 ± 3
C=C(NC)/C(C)=C1/CCN1S>>CN/C(C)=C(\C)C1=[N+]([S-])CC1  -43 ± 3  47 ± 3
C=C(NC)/C(C)=C1/CCN1S>>CN/C(CS)=C(\C)C1=NCC1  -60 ± 3  207 ± 9
C=C(NC)/C(C)=C1/CCN1S>>C=C1C(C)=C(NC)CCN1S  -101 ± 3  229 ± 9
C=C(NC)/C(C)=C1/CCN1S>>C=C=C(C)C1CCN1S.C=N  153 ± 3  304 ± 3
C=[N+]=[N-].CCBr>>N#N.[CH2-][Br+]CC  72 ± 2  125 ± 2
C=[N+]=[N-].CCBr>>Br.C=N/N=C\C  -12 ± 2  198 ± 2
C=[N+]=[N-].CCBr>>CCC[N+](=[N-])Br  -56 ± 2  224 ± 2
C=[N+]=[N-].CCBr>>C=NN(Br)CC  6 ± 2  230 ± 2
C=[N+]=[N-].CCBr>>CC/N=N\CBr  -19 ± 2  238 ± 2
C=[N+]=[N-].CCBr>>N=NCCCBr  -69 ± 2  245 ± 2
C=[N+]=[N-].CCBr>>C=NNCCBr  -59 ± 2  249 ± 2
FC1=C(S)CO1>>C=C(S)C(=O)F  -171 ± 2  92 ± 2
FC1=C(S)CO1>>F[C@]12OC[C@H]1S2  7 ± 2  181 ± 2
FC1=C(S)CO1>>FC1=[O+][CH-]C1S  194 ± 2  292 ± 2
OCCCCBr.[N-]=[N+]=N>>Br.[N-]=[N+]=NCCCCO  13 ± 3  242 ± 3